Computed activation energies (gas phase, electronic energies; closed-shell steps only)

CSC(=O)C[NH:1]C(C)=[O:2]>>CSC(=O)C/[N:1]=C(\C)[OH:2]
broken N1–H3; formed O2–H3
barrier 198 ± 3 kJ/mol

CC(=O)N[CH2:1][C:2](=O)[S:3]C>>CC(=O)N[CH:1]=[C:2]=O.C[SH:3]
broken C1–H4, C2–S3; formed S3–H4
barrier 275 ± 3 kJ/mol

CC(=O)[NH:2]CC(=O)[S:1]C>>C/C([O-])=[N:2]/CC(=O)[SH+:1]C
broken N2–H3; formed S1–H3
barrier 275 ± 3 kJ/mol

CSC(=O)CNC([CH3:1])=[O:2]>>CSC(=O)CNC(=[CH2:1])[OH:2]
broken C1–H3; formed O2–H3
barrier 286 ± 3 kJ/mol

CSC(=O)C[NH:1][C:2](=O)[CH3:3]>>CSC(=O)C[N:1]=[C:2]=O.[CH4:3]
broken N1–H4, C2–C3; formed C3–H4
barrier 363 ± 3 kJ/mol

CC(=O)NC[C:1](=O)[S:2][CH3:3]>>CC(=O)NC[CH:1]=O.[S:2]=[CH2:3]
broken C1–S2, C3–H4; formed C1–H4
barrier 509 ± 3 kJ/mol

* * *

CN(C)CSC(=O)[CH2:1][CH2:2][Cl:3]>>CN(C)CSC(=O)[CH:1]=[CH2:2].[ClH:3]
broken C1–H4, C2–Cl3; formed Cl3–H4
barrier 269 ± 3 kJ/mol

CN(C)CSC([CH2:1]CCl)=[O:2]>>CN(C)CS/C(=[CH:1]\CCl)[OH:2]
broken C1–H3; formed O2–H3
barrier 309 ± 3 kJ/mol

C[N:3]([CH2:2][S:1]C(=O)CCCl)[CH3:4]>>C[N:3]([S:1]C(=O)CCCl)[CH2:2][CH3:4]
broken S1–C2, N3–C4; formed S1–N3, C2–C4
barrier 408 ± 3 kJ/mol

* * *

C#CCCSC(=O)[CH2:1][N+](=O)[O-:2]>>C#CCCSC(=O)/[CH:1]=[N+](/[O-])[OH:2]
broken C1–H3; formed O2–H3
barrier 249 ± 3 kJ/mol

C#CCCS[C:2](=O)[CH2:1][N+](=O)[O-:3]>>C#CCCS[C:2](=O)[O:3][N+]([O-])=[CH2:1]
broken C1–C2; formed C2–O3
barrier 258 ± 3 kJ/mol

C#CCC[S:1]C(=O)C[N+:2](=O)[O-:3]>>C#CCC[S:1](C(=O)C[N:2]=O)=[O:3]
broken N2–O3; formed S1–O3
barrier 264 ± 4 kJ/mol

C#CCCSC(=O)[CH2:1][N+:2]([O-])=[O:3]>>C#CCCSC(=O)[CH2:1][O:3][N:2]=O
broken C1–N2; formed C1–O3
barrier 285 ± 3 kJ/mol

C#CCC[S:2][C:1](=O)C[N+](=O)[O-:3]>>C#CCC[S-:2].O=[N+]1C[C:1](=O)[O:3]1
broken C1–S2; formed C1–O3
barrier 300 ± 9 kJ/mol

C#CCC[S:3][C:2](=O)[CH2:1][N+:4](=O)[O-]>>C#CCC[S-:3].O=[C:2]=[CH2:1].O=[N+:4]=O
broken C1–N4, C2–S3
barrier 328 ± 9 kJ/mol